[1,3] shift of a group, calculated barrier (electronic energies, gas phase; closed-shell steps only)

barrier in kJ/mol
COC(C)N=S>>C/C=N/SOC  196 ± 9
S=NN1C[C@@H]2O[C@@H]21>>C1SN=N[C@H]2O[C@@H]12  203 ± 9
C=C=C(OC)C(C=O)CC>>C=C(C)C(=O)C(C=O)CC  291 ± 9
C=C(N)C(=O)N(C)C>>C=C(N)/C(=N\C)OC  301 ± 2
C=NC(SC)N(C)C=O>>C=NC(/N=C/OC)SC  309 ± 3
CCN/C=N/C(C)Cl>>CCN(C=N)C(C)Cl  318 ± 2